Computed reactions and their energies (gas phase, electronic energies; reactants and products apart; closed-shell steps only)

C=CC(N=[NH:2])=[O:1].N/[CH:3]=[CH:4]/Cl>>C=CC1=N[NH:2][C@@H:4](Cl)[C@H:3](N)[O:1]1
formed O1–C3, N2–C4
ΔE -164 ± 3 kJ/mol

C=C[C:1](N=N)=[O:2].Cl/[CH:4]=C/[NH2:3]>>C=C[C@@:1](N=N)([OH:2])[C@H:4](Cl)C=[NH:3]
broken N3–H5; formed C1–C4, O2–H5
ΔE -54 ± 3 kJ/mol

C=CC(=O)[N:1]=[NH:2].Cl/[CH:4]=C/[NH2:3]>>C=CC(=O)[N:1]([NH2:2])[CH:4](Cl)C=[NH:3]
broken N3–H5; formed N1–C4, N2–H5
ΔE -136 ± 3 kJ/mol

C=CC(N=[NH:2])=[O:1].Cl/C=C/[NH2:3]>>C=C/C(=N/[NH:2][NH:3]/C=C/Cl)[OH:1]
broken N3–H4; formed O1–H4, N2–N3
ΔE -21 ± 3 kJ/mol

---

CC([NH:1]/C=C(/O)CC1CCC1)=[O:2]>>C/C(=[N:1]\C=C(\O)CC1CCC1)[OH:2]
broken N1–H3; formed O2–H3
ΔE 41 ± 4 kJ/mol

CC(=O)N/C=C(/O)C[CH:1]1[CH2:2][CH2:3][CH2:4]1>>CC(=O)N/C=C(/O)C[CH:1]=[CH2:4].[CH2:2]=[CH2:3]
broken C1–C2, C3–C4
ΔE 93 ± 4 kJ/mol

O=[C:2]([NH:1]/C=C(/O)CC1CCC1)[CH3:3]>>O=[C:2]=[N:1]/C=C(/O)CC1CCC1.[CH4:3]
broken N1–H4, C2–C3; formed C3–H4
ΔE 63 ± 4 kJ/mol

---

COC/C=C(\O)C[CH:1]1[CH2:2][O:3]1>>COC/C=C(\O)C[CH2:1][CH:2]=[O:3]
broken C1–O3, C2–H4; formed C1–H4
ΔE -93 ± 2 kJ/mol

COC/C=C(\O)C[CH:1]1[CH2:2][O:3]1>>COC/C=C(\O)C[C:1]([CH3:2])=[O:3]
broken C1–H4, C2–O3; formed C2–H4
ΔE -119 ± 2 kJ/mol